Addition, calculated (gas phase, electronic energies; relative to separate molecules; closed-shell steps only; ±0.7 kcal/mol)

barrier, reaction energy in kcal/mol
- NO.O=C(F)CS → NOC(O)(F)CS: 37, -12
- CPCBr.S=C1CN1 → SC1(CPCBr)CN1: 67, -23
- NC(=O)CC(=O)F.c1ccoc1 → NC(=O)[C@@H](C(=O)F)[C@H]1C=CCO1: 57, -4
- BO.COc1ccc(CC(=O)F)cc1 → COC1(BO)C=CC(CC(=O)F)=CC1: 46, 4
- CBC.O=C(F)C[SiH3] → CB(C)OC(F)C[SiH3]: 7, -43
- BO.O=C(F)Cc1ccc(F)cc1 → O=C(F)CC1=CCC(F)=CC1BO: 49, -1
- CBC.O=C(F)CS → CB(C)OC(F)CS: 7, -47
- OC/C=C(\F)Br.SC1=NOCC1 → O/C=C/[C@@](F)(Br)[C@@]1(S)CCON1: 42, -15
- CC(=O)CC(=O)F.Cl → CC(O)(Cl)CC(=O)F: 26, -12
- CC/C(S)=C\S.F/C=C1\OC1F → CCC(=S)[C@@H](S)[C@]1(CF)O[C@H]1F: 25, -41
- C=P.O=C(F)Cc1ccco1 → CPC1C=CO/C1=C/C(=O)F: 18, -20
- CC(=O)NCC(=O)F.N → CC(=O)NCC(N)(O)F: 27, -10
- C=COC.O=CCC(=O)F → COC(C)O/C=C/C(=O)F: 25, -20
- C#CCC(=O)F.F → O=C(F)C/C=C/F: 53, -26
- C[Si](C)(C)CC(=O)F.NN → C[Si](C)(C)CC(O)(F)NN: 32, -6
- N#Cc1ccc(CC(=O)F)cc1.NN → N=C(NN)c1ccc(CC(=O)F)cc1: 49, -17
- O=C(F)Cc1ccc(Cl)cc1.O=CO → O=COC1(CC(=O)F)C=CC(Cl)=CC1: 66, 20
- C=CCCC(=O)F.c1c[nH]cn1 → O=C(F)CCCCn1ccnc1: 72, -21
- C=CC(=C)C.CP(C)CC(=O)F → C=C(C)CCCP(C)CC(=O)F: 86, -20
- CC(=O)O.O=CCC(=O)F → C=C(O)OC(O)(F)CC=O: 41, 22
- CS.O=C(F)CC1CCC1 → CSC(O)(F)CC1CCC1: 44, -2
- N=C=C=C1CO1.O=C1C=C1CO → N#C/C(=C1\CO1)C1(O)C=C1CO: 18, -47
- C=P.COC(=O)CC(=O)F → CO/C(=C/C(=O)F)OCP: 39, 6
- CN.NC(=O)CC(=O)F → NCC(O)(F)CC(N)=O: 80, -14
- O=C(F)CS.Oc1ccccc1 → O=C1C=CC=C[C@@H]1[C@](O)(F)CS: 28, 7